Calculated reaction energies (electronic energies, gas phase; relative to separate molecules; ±3 kJ/mol)

From FC1CN1S.S/C=C1\CN1

| product | reaction energy (kJ/mol) |
|---|---|
| FC(C[NH+]1C/C1=C\S)[N-]S | 31 |


From C=C(C=O)/C=C1\NC1CO

| product | reaction energy (kJ/mol) |
|---|---|
| C/C(C=O)=C\C1=NC1CO | -23 |
| O=CC1=C/C(=C/CO)NC1 | -152 |
| C=C1[C@H](C2=N[C@@H]2CO)[C@@H]1O | 121 |
| C=C(C=O)C=C=NCCO | -62 |